Easiest reactions found, calculated (gas phase, no zero-point energy; relative to separate molecules; products apart, ions in contact; closed-shell steps only)

Start: CN(CC1CC1)[N+](=O)[O-]

| product | barrier (kcal/mol) | reaction energy (kcal/mol) | kind |
|---|---|---|---|
| C=NCC1CC1.O=NO | 52.1 ± 0.6 | 5.8 ± 0.6 |  |
| C/N=C/C1CC1.O=NO | 52.2 ± 0.6 | 0.5 ± 0.6 |  |
| C/N=C\C1CC1.O=NO | 56.4 ± 0.6 | 3.6 ± 0.6 |  |
| CO/[N+]([O-])=N/CC1CC1 | 70.7 ± 0.6 | 13.6 ± 0.6 | [1,3] shift of a group |

Start: CCC1CC(=S)C=N1

| product | barrier (kcal/mol) | reaction energy (kcal/mol) | kind |
|---|---|---|---|
| CC/C=N/C=C1\CS1 | 58.7 ± 2.1 | 28.0 ± 0.6 | [1,5] shift of a group |
| C=C.S=C1CC=NC1 | 60.6 ± 0.6 | 31.1 ± 0.6 | loss of ethylene |
| CCC1=[NH+]C=C([S-])C1 | 61.3 ± 0.6 | 15.4 ± 0.6 | [1,2] hydrogen shift |
| CCC1C=C(S)C=N1 | 63.2 ± 0.6 | 1.8 ± 0.6 | [1,3] hydrogen shift |
| CCC1=NC=C(S)C1 | 70.1 ± 0.6 | 0.4 ± 0.6 | [1,5] hydrogen shift |
| CCC1CC(S)=C=N1 | 76.9 ± 2.1 | 66.0 ± 2.1 | [1,3] hydrogen shift |
| CC/C(C)=N/C=C=S | 94.9 ± 0.6 | 23.7 ± 0.6 |  |

Start: FC(F)C[S-]

| product | barrier (kcal/mol) | reaction energy (kcal/mol) | kind |
|---|---|---|---|
| FC1CS1.[F-] | 32.3 ± 0.3 | 24.8 ± 0.4 | loss of fluoride |
| F[C-](F)CS | 50.6 ± 0.4 | 46.2 ± 0.4 | [1,3] hydrogen shift |
| FC(F)[CH-]S | 58.9 ± 0.4 | 30.6 ± 0.3 | [1,2] hydrogen shift |
| F.F/C=C\[S-] | 59.6 ± 0.3 | 6.0 ± 0.3 | loss of hydrogen fluoride |

Start: CCO[SiH]1CCCO1

| product | barrier (kcal/mol) | reaction energy (kcal/mol) | kind |
|---|---|---|---|
| C=C.O[SiH]1CCCO1 | 68.5 ± 0.6 | 15.5 ± 0.6 | loss of ethylene |
| C1CO[SiH2]C1.CC=O | 68.8 ± 0.6 | 48.4 ± 0.6 | loss of acetaldehyde |
| C=CC[SiH](O)OCC | 79.7 ± 0.6 | 2.4 ± 0.6 |  |
| CC.O=[Si]1CCCO1 | 83.2 ± 0.6 | 18.9 ± 0.6 | loss of ethane |

Start: C=C(C)C1=C(N)/C(=N/SC)C1

| product | barrier (kcal/mol) | reaction energy (kcal/mol) | kind |
|---|---|---|---|
| CS/N=C1\CC(=C(C)C)C1=N | 35.4 ± 0.8 | 0.7 ± 0.8 | [1,5] hydrogen shift |

Start: C[C@@](N)(F)[C@H]1SC1=S

| product | barrier (kcal/mol) | reaction energy (kcal/mol) | kind |
|---|---|---|---|
| C/C(N)=C1\SC1=S.F | 44.3 ± 0.6 | 19.6 ± 0.6 | loss of hydrogen fluoride |
| C=C(N)C1SC1=S.F | 46.0 ± 0.6 | 17.5 ± 0.6 | loss of hydrogen fluoride |
| CC(N)(F)C(S)=C=S | 49.3 ± 0.6 | 4.5 ± 0.6 |  |
| CC(N)(F)C(=S)C=S | 54.9 ± 0.6 | 7.2 ± 0.6 |  |

Start: CC1=CCC(=O)C(C)SC1

| product | barrier (kcal/mol) | reaction energy (kcal/mol) | kind |
|---|---|---|---|
| C/C=C(/O)C/C=C(/C)C=S | 49.4 ± 0.7 | 23.4 ± 0.7 |  |
| C=C(C)[C@@H]1CC(=O)[C@H](C)S1 | 61.2 ± 2.2 | -0.9 ± 0.7 | [1,3] shift of a group |
| C=C1CS[C@@H](C)[C@]2(O)C[C@H]12 | 69.0 ± 0.7 | 21.0 ± 0.7 |  |

Start: C=C1[SiH2]C1C.S=C1CN=CS1

| product | barrier (kcal/mol) | reaction energy (kcal/mol) | kind |
|---|---|---|---|
| C[C@@H]1[SiH2][C@H]1CSc1cncs1 | 13.1 ± 0.8 | -40.1 ± 0.8 | addition |
| CC1=C(CC2NCC(=S)S2)[SiH2]1 | 31.0 ± 0.8 | -22.2 ± 0.8 | addition |

Start: CCC(S)C=N.S=C1CCC=N1

| product | barrier (kcal/mol) | reaction energy (kcal/mol) | kind |
|---|---|---|---|
| CC[C@@H](S)[C@@H](N)SC1=CCC=N1 | 22.1 ± 0.8 | -17.1 ± 0.8 | addition |
| CC[C@@H](S)/C=N\[C@H]1CCC(S)=N1 | 42.8 ± 0.8 | -16.8 ± 0.8 | addition |
| CCC(=S)/N=C\SC(C=N)CC | 69.4 ± 0.8 | -9.7 ± 0.8 |  |

Start: C=C=C=CC1(Br)OCC1=O

| product | barrier (kcal/mol) | reaction energy (kcal/mol) | kind |
|---|---|---|---|
| C=C=C1C=C(Br)C(=O)CO1 | 47.2 ± 2.1 | -30.1 ± 0.7 | [1,3] shift of a group |
| Br.C=C=C=C=C1OCC1=O | 49.6 ± 2.4 | 26.3 ± 0.7 | loss of hydrogen bromide |
| Br[C@@]12OC[C@@]13OCC#C[C@@H]23 | 59.7 ± 0.8 | 48.9 ± 0.7 |  |
| C=C=C=C=C(Br)C(=O)CO | 70.0 ± 0.7 | -3.2 ± 0.7 |  |

Start: CN1CSC(Cl)C1

| product | barrier (kcal/mol) | reaction energy (kcal/mol) | kind |
|---|---|---|---|
| C=[N+](C)CC=S.[Cl-] | 38.0 ± 0.5 | 35.8 ± 0.5 | loss of chloride |
| CN1CSCC1Cl | 60.9 ± 0.5 | -5.5 ± 0.5 |  |
| [CH2-][NH+]1CSC(Cl)C1 | 85.1 ± 0.5 | 62.7 ± 0.5 | [1,2] hydrogen shift |
| C=NCC(Cl)SC | 85.7 ± 0.5 | 9.8 ± 0.5 |  |

Start: C=C[C@@H]1[C@@H](C)CC(=C)N1O

| product | barrier (kcal/mol) | reaction energy (kcal/mol) | kind |
|---|---|---|---|
| C=C(CC(C)/C=C/C)N=O | 53.1 ± 0.7 | 16.7 ± 0.7 |  |
| C=C[C-]1C(C)CC(C)=[N+]1O | 74.0 ± 0.7 | 27.3 ± 0.7 | [1,4] hydrogen shift |
| C=CC1C(C)C=C(C)[NH+]1[O-] | 84.9 ± 0.7 | 18.7 ± 0.7 |  |